Computed activation energies (gas phase, electronic energies; relative to separate molecules; closed-shell steps only)

CN1ON(Br)C[C@](C)(N)[C@H]1O

| product | barrier (kcal/mol) |
|---|---|
| CN[C@]1(O)ON(Br)C[C@]1(C)N | 62.5 ± 0.8 |
| CNC(=O)C(C)(N)CN(O)Br | 63.0 ± 0.8 |
| CC(N)CN(Br)ON(C)C=O | 90.7 ± 0.8 |


C=NOC1(N)OCCC1=C

| product | barrier (kcal/mol) |
|---|---|
| NC1=C(CCN=O)CCO1 | 29.1 ± 0.7 |
| C=C1CCOC1=N.CN=O | 43.5 ± 0.7 |
| C=NOC(=N)C(=C)CCO | 53.4 ± 0.7 |
| C#N.C=C1CCOC1(N)O | 61.3 ± 0.7 |
| C=C1CCOC12NCNO2 | 63.0 ± 0.7 |
| C=NO/C(N)=C(/C)CC=O | 73.8 ± 0.7 |


CCC(=N)N.C[SiH]1CCC1

| product | barrier (kcal/mol) |
|---|---|
| CCC[SiH](C)/N=C(/N)CC | 28.1 ± 0.7 |
| CCC(=N)CCC[SiH](C)N | 48.7 ± 0.7 |
| CCC(N)(N)C[SiH]1CCC1 | 64.3 ± 0.7 |


C=C1OCN1CC(C)C

| product | barrier (kcal/mol) |
|---|---|
| C=C([O-])[N+](=C)CC(C)C | 32.9 ± 0.6 |
| C=C=NCC(C)C.C=O | 46.1 ± 0.7 |
| CC(C)C/N=C1/CCO1 | 65.0 ± 2.1 |
| C=CN(C=O)CC(C)C | 108.1 ± 0.8 |


CC(C)(C)C(=O)CCl

| product | barrier (kcal/mol) |
|---|---|
| CC(C)(C)/C(O)=C\Cl | 63.7 ± 0.6 |
| CC(C)(C)C1(Cl)CO1 | 66.8 ± 0.6 |
| CC1(C)OC1(C)CCl | 75.8 ± 2.1 |
| CC(C)(C)[C@H]1O[C@@H]1Cl | 82.3 ± 2.1 |
| C=C(C)C.O=CCCl | 83.3 ± 0.6 |


C/C(=C/O)C1=NC1

| product | barrier (kcal/mol) |
|---|---|
| C/C(C=O)=C1\CN1 | 18.2 ± 0.5 |
| [C-]#[N+]C/C(C)=C\O | 65.7 ± 0.5 |
| C/C(CO)=C1C=N/1 | 91.6 ± 0.6 |